Lowest calculated barriers found (gas phase, electronic energies; reactants and products apart; closed-shell steps only)

From CC[C@@H](C)[C@@](Br)(CC)CO

| product | reaction energy (kJ/mol) | barrier (kJ/mol) |
|---|---|---|
| Br.CC/C(C)=C(/CC)CO | +84 ± 3 | 168 ± 3 |
| C=O.CC[C@@H](C)[C@@H](Br)CC | +76 ± 3 | 395 ± 3 |

From CNC=N.Cl/C=C\C1CC1

| product | reaction energy (kJ/mol) | barrier (kJ/mol) |
|---|---|---|
| C/N=C\NC(CCl)C1CC1 | -63 ± 3 | 196 ± 3 |
| CN(C=N)C(CCl)C1CC1 | -71 ± 3 | 234 ± 3 |
| CN(C=N)C(Cl)CC1CC1 | -95 ± 3 | 281 ± 3 |

From CC1=C(CC=O)SC1

| product | reaction energy (kJ/mol) | barrier (kJ/mol) |
|---|---|---|
| C=C(C)C(=S)CC=O | -12 ± 3 | 125 ± 2 |
| CC1=CS[C@@]12C[C@H]2O | +90 ± 2 | 251 ± 3 |
| CC1=C(/C=C/O)SC1 | +18 ± 2 | 275 ± 2 |
| CC12CSC1=CCO2 | +44 ± 2 | 291 ± 9 |
| CC(=C=CC=O)CS | +45 ± 3 | 317 ± 3 |

From C=C=C(N=C)OC

| product | reaction energy (kJ/mol) | barrier (kJ/mol) |
|---|---|---|
| C=C1CN=C1OC | -82 ± 2 | 107 ± 2 |
| C#C/C(=N\C)OC | -39 ± 2 | 139 ± 2 |
| C=C[C-](N=C)[O+]=C | +95 ± 9 | 177 ± 2 |
| [CH]/N=C(/C=C)OC | +51 ± 2 | 190 ± 2 |
| C#N.CC#COC | +49 ± 2 | 205 ± 2 |
| C=NC#CC.C=O | +59 ± 2 | 215 ± 2 |
| C=C=C=NC.C=O | +83 ± 2 | 241 ± 2 |

From C/C=C(/CO)C(=O)Br

| product | reaction energy (kJ/mol) | barrier (kJ/mol) |
|---|---|---|
| Br.C/C=C1/COC1=O | +56 ± 2 | 125 ± 3 |
| C=C/C(CO)=C(\O)Br | +82 ± 2 | 169 ± 2 |
| Br.C=CC(=C=O)CO | +119 ± 2 | 176 ± 2 |
| C/C=C(\Br)CO.[C-]#[O+] | +40 ± 2 | 240 ± 2 |
| C=O.CC=C=C(O)Br | +229 ± 2 | 247 ± 2 |
| C/C=C1/COC1(O)Br | +83 ± 2 | 254 ± 2 |
| CCC1(C(=O)Br)CO1 | +44 ± 2 | 334 ± 2 |

From C[C@@]1(N)N[C@@H]([SiH3])[C@@]1(N)CCl

| product | reaction energy (kJ/mol) | barrier (kJ/mol) |
|---|---|---|
| CC(=N)[C@](N)(CCl)[C@@H](N)[SiH3] | -25 ± 3 | 213 ± 3 |
| C[C@@]1(N)[NH2+][C@@H]([SiH2-])[C@@]1(N)CCl | +143 ± 3 | 220 ± 3 |
| CC1(N)NC([SiH3])=C1CCl.N | +63 ± 3 | 262 ± 3 |
| C=C1N[C@@H]([SiH3])[C@@]1(N)CCl.N | +81 ± 3 | 304 ± 3 |
| CC(N)(NC[SiH3])C(=N)CCl | -22 ± 3 | 354 ± 3 |

From CCC1(C=N)CCCC=C1Cl

| product | reaction energy (kJ/mol) | barrier (kJ/mol) |
|---|---|---|
| C=CC/C=C(Cl)\C(=C/N)CC | +81 ± 3 | 242 ± 3 |
| C#N.CCC1CCCC=C1Cl | +33 ± 3 | 416 ± 4 |

From C=CC(C)(NC)C(O)=S

| product | reaction energy (kJ/mol) | barrier (kJ/mol) |
|---|---|---|
| C/C=C(\C)NC.O=C=S | -64 ± 3 | 170 ± 3 |
| C=C[C@@]1(C)N(C)[C@@]1(O)S | +98 ± 3 | 207 ± 3 |
| C.C=C/C(=[NH+]/C)C(=O)[S-] | +64 ± 3 | 244 ± 3 |
| C=CC1(C)C(=S)N1C.O | +131 ± 3 | 275 ± 3 |
| C=CC(C)NC.O=C=S | -35 ± 3 | 276 ± 3 |
| C[C@@H]1N(C)[C@@]1(C)C(O)=S | +25 ± 3 | 325 ± 3 |

From CNO/C(Cl)=C(/C)CF

| product | reaction energy (kJ/mol) | barrier (kJ/mol) |
|---|---|---|
| C=N.CC(CF)C(=O)Cl | -156 ± 3 | 80 ± 3 |

From CC1=CC1C.CN1CC1(C)O

| product | reaction energy (kJ/mol) | barrier (kJ/mol) |
|---|---|---|
| C[CH-]/C(C)=C\[N+]1(C)CC1(C)O | -6 ± 3 | 165 ± 3 |
| C[C@@H]1C(O[C@]2(C)CN2C)[C@H]1C | -150 ± 3 | 213 ± 3 |

From C=C(C)OP.SC/C=C1\CO1

| product | reaction energy (kJ/mol) | barrier (kJ/mol) |
|---|---|---|
| C=C(C[C@@H](CS)[C@@H]1CO1)OP | -137 ± 3 | 164 ± 3 |
| CC(C)(OP)C1(/C=C/S)CO1 | -139 ± 3 | 170 ± 3 |
| C=C(C)OPC1(CCS)CO1 | -148 ± 3 | 299 ± 3 |

From NC(O)(CO)C[SiH3]

| product | reaction energy (kJ/mol) | barrier (kJ/mol) |
|---|---|---|
| C=C(N)CO.O[SiH3] | -17 ± 2 | 115 ± 2 |
| N=C(CO)C[SiH3].O | +45 ± 2 | 221 ± 2 |
| N/C(=C/[SiH3])CO.O | +60 ± 2 | 251 ± 2 |
| CC(N)(O)CO[SiH3] | -93 ± 2 | 264 ± 2 |
| C[SiH3].NC(=O)CO | -14 ± 2 | 309 ± 2 |